Computed reactions and their energies (gas phase, electronic energies; products apart; closed-shell steps only; ±0.6 kcal/mol)

Reactant: OB(O)[C@@H]1N[C@@H]1O
Product: O=CNCB(O)O
Reaction energy: -32.3 kcal/mol

Reactant: OB(O)[C@@H]1N[C@@H]1O
Product: O/C=N/CB(O)O
Reaction energy: -18.7 kcal/mol

Reactant: OB(O)[C@@H]1N[C@@H]1O
Product: NC(C=O)B(O)O
Reaction energy: -18.8 kcal/mol


Reactant: COC[C@@H]1N[C@@H]1CO
Product: COCC(N)/C=C\O
Reaction energy: -18.3 kcal/mol

Reactant: COC[C@@H]1N[C@@H]1CO
Product: C=O.COCC1CN1
Reaction energy: 22.4 kcal/mol


Reactant: CO[C@@H]1N[C@H]1C(N)=O
Product: CO/C=[NH+]/C=C(/N)[O-]
Reaction energy: 13.9 kcal/mol

Reactant: CO[C@@H]1N[C@H]1C(N)=O
Product: CO.NC(=O)C1C=N1
Reaction energy: 28.4 kcal/mol

Reactant: CO[C@@H]1N[C@H]1C(N)=O
Product: CO/C=N/CC(N)=O
Reaction energy: -18.8 kcal/mol


Reactant: C[Si](C)(C)[C@@H]1N[C@H]1c1ccncc1
Product: C.C[Si](C)=C1NC1c1ccncc1
Reaction energy: 56.3 kcal/mol


Reactant: FC(F)[C@@H]1N[C@H]1Br
Product: FC(F)[CH-]/[NH+]=C/Br
Reaction energy: 22.5 kcal/mol

Reactant: FC(F)[C@@H]1N[C@H]1Br
Product: Br.FC(F)C1C=N1
Reaction energy: 26.2 kcal/mol

Reactant: FC(F)[C@@H]1N[C@H]1Br
Product: N/C(=C/Br)C(F)F
Reaction energy: -12.8 kcal/mol

Reactant: FC(F)[C@@H]1N[C@H]1Br
Product: F.F/C=C1/NC1Br
Reaction energy: 33.5 kcal/mol

Reactant: FC(F)[C@@H]1N[C@H]1Br
Product: F[C@@H]1[C@H](F)N[C@H]1Br
Reaction energy: -2.3 kcal/mol


Reactant: CN(C)[C@@H]1N[C@@H]1[N+](=O)[O-]
Product: CN(C)C1C=N1.O=NO
Reaction energy: 24.4 kcal/mol

Reactant: CN(C)[C@@H]1N[C@@H]1[N+](=O)[O-]
Product: CN(C)[C@@H]1N[C@@H]1ON=O
Reaction energy: 2.8 kcal/mol

Reactant: CN(C)[C@@H]1N[C@@H]1[N+](=O)[O-]
Product: CN(C)C1N/C1=[N+](\[O-])O
Reaction energy: 28.6 kcal/mol

Reactant: CN(C)[C@@H]1N[C@@H]1[N+](=O)[O-]
Product: C[N+](C)([O-])[C@@H]1N[C@@H]1N=O
Reaction energy: 42.4 kcal/mol

Reactant: CN(C)[C@@H]1N[C@@H]1[N+](=O)[O-]
Product: CN(C)C1C=[N+]([O-])ON1
Reaction energy: 22.6 kcal/mol